Computed reactant, transition state and product (gas phase, no zero-point energy; machine-learned potential, ±0.6 kcal/mol)

C=C1C=C(C[C@H](C)S)[C@@H]1CCl → C=C=C/C(=C\CCl)CC(C)S (ring opening)

Reactant (Å):
C 2.62 1.37 1.94
C 1.69 0.69 1.28
C 1.34 0.44 -0.12
C 0.26 -0.31 0.20
C -0.77 -1.08 -0.55
C -0.73 -0.85 -2.06
C -1.21 0.55 -2.44
S -1.82 -2.02 -2.93
C 0.48 -0.16 1.70
C -0.63 0.57 2.42
Cl -0.20 0.87 4.14
H 3.39 1.92 1.41
H 2.63 1.38 3.02
H 1.78 0.75 -1.06
H -1.77 -0.84 -0.18
H -0.63 -2.15 -0.34
H 0.28 -1.01 -2.42
H -0.61 1.30 -1.92
H -1.12 0.71 -3.51
H -2.25 0.68 -2.16
H -1.21 -3.14 -2.54
H 0.74 -1.08 2.22
H -0.81 1.54 1.97
H -1.55 -0.01 2.44

Transition state (Å), 45.0 kcal/mol above it:
C 2.85 0.85 1.80
C 1.71 0.84 1.14
C 0.93 0.80 0.01
C -0.07 -0.13 0.33
C -0.74 -1.13 -0.56
C -0.54 -0.87 -2.04
C -1.28 0.37 -2.52
S -1.16 -2.26 -3.05
C -0.13 -0.16 1.75
C -0.63 1.02 2.54
Cl 0.21 1.20 4.12
H 3.78 0.69 1.28
H 2.87 0.99 2.87
H 1.07 1.39 -0.88
H -1.82 -1.16 -0.35
H -0.35 -2.12 -0.29
H 0.53 -0.76 -2.25
H -0.98 1.24 -1.94
H -1.09 0.56 -3.57
H -2.36 0.24 -2.38
H -0.37 -3.20 -2.53
H -0.34 -1.11 2.24
H -0.52 1.95 1.99
H -1.68 0.87 2.81

Product (Å), at 7.4 kcal/mol:
C 3.08 1.27 1.86
C 2.23 0.84 0.97
C 1.39 0.38 0.07
C 0.08 -0.25 0.34
C -0.32 -1.33 -0.64
C -0.72 -0.77 -2.00
C -1.99 0.07 -1.93
S -1.06 -2.12 -3.18
C -0.73 0.07 1.36
C -0.51 1.15 2.35
Cl 0.05 0.49 3.93
H 3.81 0.60 2.29
H 3.06 2.29 2.20
H 1.70 0.41 -0.97
H -1.15 -1.90 -0.24
H 0.52 -2.02 -0.77
H 0.08 -0.17 -2.42
H -1.83 0.93 -1.28
H -2.28 0.43 -2.92
H -2.81 -0.52 -1.53
H 0.12 -2.74 -3.05
H -1.65 -0.50 1.48
H 0.25 1.85 2.03
H -1.43 1.68 2.57

Bond lengths, start to saddle to product (Å; atoms in order): C2–C9 1.53, 2.18, 3.09


CO[C@@H](NO)[C@H](C)F → CC(F)/C=N\O.CO (loss of methanol)

Reactant (Å):
C -2.21 0.36 -0.25
O -0.89 0.56 0.21
C -0.02 -0.49 -0.12
N 0.08 -0.83 -1.53
O 0.07 0.35 -2.34
C 1.36 -0.17 0.43
C 1.35 0.30 1.86
F 1.95 0.82 -0.36
H -2.26 0.43 -1.34
H -2.81 1.14 0.18
H -2.59 -0.62 0.07
H -0.35 -1.43 0.36
H -0.77 -1.30 -1.82
H 0.99 0.61 -2.35
H 1.97 -1.06 0.30
H 2.37 0.49 2.19
H 0.77 1.21 1.95
H 0.92 -0.46 2.50

Transition state (Å), 59.3 kcal/mol above it:
C -2.33 0.30 0.02
O -1.08 0.67 -0.54
C 0.22 -0.53 -0.44
N 0.27 -0.69 -1.79
O 1.35 0.10 -2.32
C 1.33 0.06 0.39
C 1.02 0.02 1.87
F 1.56 1.37 0.03
H -2.60 -0.72 -0.26
H -3.09 0.99 -0.33
H -2.28 0.37 1.11
H -0.36 -1.31 0.06
H -0.78 0.15 -1.61
H 1.58 -0.41 -3.11
H 2.24 -0.50 0.16
H 1.84 0.46 2.43
H 0.12 0.58 2.07
H 0.88 -1.01 2.20

Product (Å), at 0.7 kcal/mol:
C -3.11 1.18 -0.21
O -2.10 0.92 0.75
C 0.37 -0.99 -0.48
N 0.73 -2.13 -0.91
O 2.13 -2.20 -1.05
C 1.30 0.15 -0.18
C 1.86 0.09 1.22
F 0.56 1.34 -0.31
H -2.83 0.80 -1.20
H -3.32 2.25 -0.30
H -4.00 0.67 0.12
H -0.69 -0.85 -0.31
H -1.29 1.34 0.45
H 2.25 -3.08 -1.40
H 2.09 0.20 -0.92
H 2.48 0.96 1.41
H 1.04 0.07 1.95
H 2.45 -0.81 1.33

Bond lengths, start to saddle to product (Å; atoms in order): O2–C3 1.40, 1.78, 3.36; N4–H13 1.01, 1.35, 4.24; O2–H13 2.76, 1.23, 0.96


CCC1(N)CNCO1 → CCC(=N)CNCO

Reactant (Å):
C 0.17 0.90 -2.30
C 0.24 -0.31 -1.38
C 0.30 0.04 0.10
N 1.40 0.93 0.36
C 0.39 -1.22 1.00
N -0.56 -0.99 2.09
C -1.59 -0.24 1.43
O -0.96 0.64 0.50
H -0.68 1.53 -2.05
H 0.06 0.58 -3.34
H 1.08 1.49 -2.24
H -0.64 -0.94 -1.53
H 1.12 -0.91 -1.61
H 1.24 1.81 -0.10
H 1.44 1.13 1.36
H 1.40 -1.38 1.36
H 0.06 -2.09 0.43
H -0.12 -0.40 2.79
H -2.24 -0.93 0.89
H -2.18 0.35 2.12

Transition state (Å), 49.8 kcal/mol above it:
C 0.48 0.89 -2.37
C 0.52 -0.36 -1.51
C 0.52 -0.10 -0.03
N 1.05 0.99 0.51
C 0.22 -1.28 0.87
N -0.43 -0.93 2.12
C -1.60 -0.11 1.76
O -1.28 0.80 0.77
H -0.37 1.51 -2.08
H 0.38 0.63 -3.42
H 1.39 1.49 -2.27
H -0.34 -0.99 -1.72
H 1.41 -0.96 -1.73
H 1.31 1.68 -0.18
H 0.05 1.26 1.02
H 1.16 -1.78 1.07
H -0.43 -1.97 0.33
H 0.21 -0.37 2.67
H -2.38 -0.79 1.41
H -1.95 0.38 2.67

Product (Å), at 5.7 kcal/mol:
C 1.40 0.73 -2.46
C 0.76 -0.36 -1.62
C 0.44 0.03 -0.20
N 0.58 1.19 0.31
C -0.07 -1.10 0.67
N -0.42 -0.75 2.03
C -1.76 -0.28 2.20
O -2.17 0.74 1.30
H 0.75 1.60 -2.55
H 1.60 0.37 -3.46
H 2.35 1.06 -2.03
H -0.17 -0.69 -2.08
H 1.41 -1.24 -1.58
H 0.95 1.85 -0.37
H -1.43 1.34 1.21
H 0.70 -1.87 0.67
H -0.95 -1.54 0.18
H 0.24 -0.06 2.37
H -2.45 -1.10 2.04
H -1.85 0.07 3.24

Changing bonds at start, saddle and product (Å; atoms numbered as listed): C3–O8 1.45, 2.17, 3.09; N4–H15 1.01, 1.16, 2.20; O8–H15 2.59, 1.42, 0.96